Computed reactant, transition state and product (gas phase, no zero-point energy; machine-learned potential, ±2 kJ/mol)

COC(OC(C)=O)c1ccccc1 → CO/C=C1\C=CC=CC1OC(C)=O ([3,3] sigmatropic shift)

Start (Å)
C -0.11 -1.93 -0.62
C -0.95 -2.69 -1.43
C -1.66 -2.09 -2.45
C -1.54 -0.72 -2.68
C -0.70 0.05 -1.87
C 0.02 -0.56 -0.85
C 0.91 0.26 0.03
O 0.10 0.99 1.00
C -0.15 0.37 2.16
C -1.02 1.22 3.04
O 0.26 -0.73 2.45
O 1.58 1.20 -0.72
C 2.57 1.90 0.01
H 0.44 -2.39 0.19
H -1.04 -3.75 -1.25
H -2.31 -2.68 -3.08
H -2.10 -0.25 -3.47
H -0.60 1.11 -2.04
H 1.60 -0.37 0.60
H -1.13 0.75 4.01
H -2.00 1.33 2.57
H -0.59 2.21 3.14
H 3.09 2.53 -0.70
H 2.13 2.51 0.79
H 3.28 1.19 0.46

Saddle point (Å), 205 kJ/mol above the start
C 0.05 -1.53 -0.29
C -0.94 -2.42 -0.80
C -1.68 -2.05 -1.89
C -1.47 -0.81 -2.56
C -0.46 0.01 -2.16
C 0.37 -0.38 -1.07
C 1.40 0.39 -0.59
O 0.49 0.81 1.66
C -0.53 0.16 1.94
C -1.35 0.54 3.16
O -0.98 -0.85 1.30
O 1.67 1.57 -1.06
C 2.64 2.31 -0.30
H 0.78 -1.90 0.41
H -1.13 -3.35 -0.29
H -2.45 -2.72 -2.26
H -2.09 -0.55 -3.41
H -0.26 0.94 -2.67
H 2.05 0.01 0.19
H -1.30 -0.28 3.88
H -2.39 0.67 2.88
H -0.95 1.44 3.61
H 2.74 3.27 -0.79
H 2.28 2.43 0.72
H 3.60 1.79 -0.31

Product (Å), +129 kJ/mol from the start
C -0.12 -1.24 0.03
C -0.90 -2.31 -0.68
C -1.58 -2.04 -1.80
C -1.53 -0.72 -2.43
C -0.67 0.21 -1.98
C 0.20 -0.08 -0.86
C 1.29 0.67 -0.58
O 0.79 -0.23 2.35
C -0.40 -0.30 2.21
C -1.40 0.14 3.24
O -1.01 -0.80 1.12
O 1.62 1.75 -1.32
C 2.75 2.46 -0.84
H 0.78 -1.63 0.50
H -0.94 -3.29 -0.22
H -2.17 -2.81 -2.27
H -2.17 -0.52 -3.27
H -0.58 1.17 -2.48
H 1.93 0.44 0.26
H -1.49 -0.65 3.99
H -2.38 0.31 2.79
H -1.04 1.04 3.72
H 2.92 3.28 -1.52
H 2.56 2.84 0.17
H 3.63 1.82 -0.82

Changing bonds at start, saddle and product (Å; atoms numbered as listed): C7-O8 1.45, 2.46, 3.11; C1-O11 3.31, 2.01, 1.47